Easiest reactions found, calculated (gas phase, electronic energies; products apart; closed-shell steps only; machine-learned potential)

reactant: FCC#C/C(=C/S)NP
product: FCC=C=C(C=[SH+])N[PH-]
barrier: 1.54 ± 0.03 eV
reaction energy: +1.30 ± 0.09 eV

reactant: FCC#C/C(=C/S)NP
product: FCC#C/C(CS)=N\P
barrier: 1.56 ± 0.03 eV
reaction energy: -0.01 ± 0.03 eV

reactant: FCC#C/C(=C/S)NP
product: FCC#C[C-](CS)[NH+]=P
barrier: 2.50 ± 0.03 eV
reaction energy: +0.44 ± 0.03 eV

reactant: FCC#C/C(=C/S)NP
product: FC=C=C=C(CS)NP
barrier: 2.77 ± 0.03 eV
reaction energy: +0.31 ± 0.03 eV

reactant: CC(C)OC#CS
product: C=CC.O=C=CS
barrier: 1.35 ± 0.02 eV
reaction energy: -0.43 ± 0.02 eV

reactant: CC(C)OC#CS
product: CC(C)[O+]=C=C[S-]
barrier: 1.84 ± 0.02 eV
reaction energy: +0.79 ± 0.02 eV

reactant: CC(C)OC#CS
product: C=CC.OC#CS
barrier: 2.41 ± 0.02 eV
reaction energy: +0.92 ± 0.02 eV

reactant: CC1=C(C)C2(CN2C)OC1
product: CNCc1occ(C)c1C
barrier: 2.28 ± 0.03 eV
reaction energy: -1.11 ± 0.03 eV

reactant: CC1=C(C)C2(CN2C)OC1
product: C/N=C\C1OCC(C)=C1C
barrier: 2.29 ± 0.03 eV
reaction energy: -0.39 ± 0.03 eV

reactant: CC1=C(C)C2(CN2C)OC1
product: C=NCC1=C(C)C(C)CO1
barrier: 2.42 ± 0.03 eV
reaction energy: -0.44 ± 0.03 eV

reactant: CC1=C(C)C2(CN2C)OC1
product: C=NC1(C)OCC(C)=C1C
barrier: 2.72 ± 0.03 eV
reaction energy: -0.83 ± 0.03 eV

reactant: CC1=C(C)C2(CN2C)OC1
product: Cc1coc(N(C)C)c1C
barrier: 2.74 ± 0.03 eV
reaction energy: -0.95 ± 0.03 eV

reactant: N/N=C(/CF)CCO
product: C=C/C(CF)=N\N.O
barrier: 2.81 ± 0.02 eV
reaction energy: +0.55 ± 0.02 eV

reactant: N/N=C(/CF)CCO
product: NN/C(=C/F)CCO
barrier: 3.02 ± 0.02 eV
reaction energy: +0.59 ± 0.02 eV

reactant: N/N=C(/CF)CCO
product: CCO.N=N[C]CF
barrier: 3.93 ± 0.03 eV
reaction energy: +2.47 ± 0.02 eV

reactant: N/N=C(/CF)CCO
product: C/C(CF)=N\N.C=O
barrier: 4.01 ± 0.02 eV
reaction energy: +0.85 ± 0.02 eV

reactant: S=C(S)C(Br)=C1CC1
product: C=C1CSC(S)=C1Br
barrier: 1.10 ± 0.03 eV
reaction energy: -1.38 ± 0.02 eV

reactant: S=C(S)C(Br)=C1CC1
product: SC(S)=C(Br)C1=CC1
barrier: 1.72 ± 0.02 eV
reaction energy: +0.89 ± 0.02 eV

reactant: S=C(S)C(Br)=C1CC1
product: S=C=C(Br)C1(S)CC1
barrier: 1.87 ± 0.02 eV
reaction energy: +0.06 ± 0.02 eV

reactant: S=C(S)C(Br)=C1CC1
product: S[C@]12S[C@]1(Br)C21CC1
barrier: 2.77 ± 0.02 eV
reaction energy: +1.34 ± 0.02 eV

reactant: C=C=C[C@H]1C[C@@H]1S
product: C=C/C=C/CC=S
barrier: 1.75 ± 0.02 eV
reaction energy: -0.92 ± 0.02 eV

reactant: C=C=C[C@H]1C[C@@H]1S
product: C=C/C=C\C(=C)S
barrier: 2.43 ± 0.09 eV
reaction energy: -0.97 ± 0.02 eV

reactant: C=C=C[C@H]1C[C@@H]1S
product: C=C=CCCC=S
barrier: 2.48 ± 0.02 eV
reaction energy: -0.27 ± 0.02 eV

reactant: C=C=C[C@H]1C[C@@H]1S
product: C#C/C=C\C(C)S
barrier: 2.51 ± 0.09 eV
reaction energy: -0.40 ± 0.02 eV

reactant: C=C=C[C@H]1C[C@@H]1S
product: C=C/C=C\CC=S
barrier: 2.56 ± 0.02 eV
reaction energy: -0.87 ± 0.02 eV

reactant: C=C=C[C@H]1C[C@@H]1S
product: C=C=CC(C)C=S
barrier: 2.59 ± 0.02 eV
reaction energy: -0.33 ± 0.02 eV

reactant: C=C=C[C@H]1C[C@@H]1S
product: C#CC.SC1C=C1
barrier: 3.15 ± 0.02 eV
reaction energy: +2.16 ± 0.02 eV

reactant: C=C=C[C@H]1C[C@@H]1S
product: C#C/C=C/CCS
barrier: 3.18 ± 0.02 eV
reaction energy: -0.28 ± 0.02 eV

reactant: C=C=C[C@H]1C[C@@H]1S
product: C#C/C=C/C(C)S
barrier: 3.22 ± 0.02 eV
reaction energy: -0.37 ± 0.02 eV

reactant: O=NC1=C(F)OCCS1
product: FC12OCCSC1=NO2
barrier: 1.04 ± 0.03 eV
reaction energy: -0.30 ± 0.03 eV

reactant: O=NC1=C(F)OCCS1
product: C=C.O=NC(=S)C(=O)F
barrier: 1.56 ± 0.09 eV
reaction energy: +0.94 ± 0.09 eV

reactant: O=NC1=C(F)OCCS1
product: O[N-]C1=C(F)OCC=[S+]1
barrier: 2.59 ± 0.03 eV
reaction energy: +1.57 ± 0.09 eV

reactant: O=NC1=C(F)OCCS1
product: C=CO/C(F)=C(\S)N=O
barrier: 3.19 ± 0.09 eV
reaction energy: +0.56 ± 0.03 eV

reactant: O=NC1=C(F)OCCS1
product: O=NC(=S)C1(F)CCO1
barrier: 3.50 ± 0.09 eV
reaction energy: +0.75 ± 0.09 eV

reactant: O=NC1=C(F)OCCS1
product: C=COC(F)C(=S)N=O
barrier: 3.60 ± 0.03 eV
reaction energy: +0.90 ± 0.09 eV

reactant: O=C=C(Br)C#CC1CO1
product: O=C=C(Br)C#CCC=O
barrier: 2.08 ± 0.09 eV
reaction energy: -1.01 ± 0.03 eV

reactant: O=C=C(Br)C#CC1CO1
product: O=C1OCC=C=C=C1Br
barrier: 2.17 ± 0.03 eV
reaction energy: -0.21 ± 0.03 eV

reactant: O=C=C(Br)C#CC1CO1
product: OC1=C(Br)C1=C=C1CO1
barrier: 3.23 ± 0.03 eV
reaction energy: +2.00 ± 0.03 eV

reactant: O=C=C(Br)C#CC1CO1
product: O=C=C(Br)C=C=CC=O
barrier: 3.40 ± 0.03 eV
reaction energy: -1.11 ± 0.03 eV